CCC(=O)F with 6 partners: lowest computed barriers found (gas phase, electronic energies; relative to the pair in contact; products in contact; closed-shell steps only; machine-learned potential, ±0.02 eV)

barrier and reaction energy in eV
hydroperoxide ion → C/C=C(/[O-])F.OO   0.01   -0.62
cyanide → CCC([O-])(F)C#N   0.25   -0.10
methanethiolate → C/C=C(\[O-])F.CS   0.47   0.41
methoxymethyl cation → CCC#[O+].COCF   0.51   0.23
nitrite → CC(C(=O)F)[NH+]([O-])[O-]   1.85   1.66
bromide → CCBr.[C-]#[O+].[F-]   2.74   2.09